Isomers by computed energy, kcal/mol (electronic energies, gas phase; best shapes found; machine-learned potential)

C[C@H](Br)C(=S)N(N)[C@@H](C)O < C[C@@H]1O[C@@](C)(Br)[C@@H](S)N1N < C/C(Br)=C(\S)N(N)C(C)O
0.0, 6.2 ± 0.7, 19.0 ± 0.7

CC[C@@H]1S[C@H](C)[C]N(C)S1 < C[C@@H]1[C@H](C)[C]N(C)S[C@H]1S < CC#CN(C)SC(S)CC < CC#CN(C)[SH+]C([S-])CC
0.0, 1.4 ± 0.7, 6.4 ± 0.7, 50.6 ± 0.7

C[C@@H]1S[C@H]2OCC[C@@H]12 < O=CCCCCC=S < S=CCC1CCCO1 < C=CSC1CCCO1 < C=CCC(O)SC=C < C=CS/C=C\CCO < C=CS/C=C/CCO < C=COCCCC=S
0.0, 7.6 ± 0.6, 7.9 ± 0.6, 9.6 ± 0.6, 19.1 ± 0.6, 21.0 ± 0.6, 21.4 ± 0.6, 23.3 ± 0.6

C=C(BCC)NC=O < C=C(BCC)/N=C/O < CCB1CC1/N=C/O < CCBC1=NC(O)C1 < CCB1C/C1=N/CO
0.0, 12.3 ± 0.6, 28.9 ± 0.6, 30.8 ± 0.6, 49.0 ± 0.6

C=C(O)C1=NC=C(C)C(S)C1 < CC1=C=N/C(=C(\C)O)CC1S < C[C@@H](O)[C-]1C[C@@H]2S[C@]2(C)C#[N+]1 < C/C(O)=C1/C[C@@H]([S-])[C@H](C)C#[N+]1
0.0, 46.7 ± 0.8, 55.6 ± 0.8, 55.9 ± 2.2

N#CS[C@H](CF)NC[C@@H](F)Br < FC[C@@H]1NC[C@H](Br)C(F)=NS1 < FC[C@@H]1NC[C@H](Br)/C(=N\F)S1 < FC[C@@H]1NC[C@H](Br)C(=S)N1F < FC/C=N\CC(Br)C(=S)NF
0.0, 0.1 ± 0.8, 28.9 ± 0.8, 36.8 ± 0.8, 48.8 ± 0.8